Calculated start, saddle point and product (electronic energies, gas phase; from a machine-learned potential, ±0.8 kcal/mol)

CC=C=C(OC)C(C)/N=C/N → C/C=N/[C@H](N)[C@H](C)C#COC ([3,3] sigmatropic shift)

Start (Å)
C 0.36 -1.56 -2.75
C -0.47 -0.50 -2.08
C -0.07 0.22 -1.06
C 0.32 0.89 -0.01
O 0.95 2.11 -0.05
C 1.17 2.61 -1.35
C 0.10 0.44 1.42
C 1.42 0.41 2.18
N -0.50 -0.88 1.44
C -1.73 -0.94 1.72
N -2.44 -2.11 1.67
H 0.51 -1.33 -3.81
H 1.34 -1.65 -2.27
H -0.14 -2.52 -2.70
H -1.47 -0.35 -2.48
H 1.67 3.56 -1.23
H 1.80 1.93 -1.93
H 0.23 2.75 -1.88
H -0.56 1.19 1.89
H 2.08 -0.33 1.73
H 1.90 1.39 2.16
H 1.23 0.13 3.22
H -2.33 -0.06 1.97
H -1.87 -2.94 1.63
H -3.24 -2.18 2.26

Saddle point (Å), 46.3 kcal/mol above the start
C -0.29 -1.85 -1.74
C -1.02 -0.67 -1.14
C -0.30 0.55 -1.10
C 0.41 1.16 -0.24
O 1.22 2.20 -0.09
C 1.50 2.87 -1.32
C 0.16 0.36 1.45
C 1.47 0.52 2.18
N -0.25 -0.90 1.24
C -1.42 -0.99 0.53
N -2.07 -2.28 0.51
H -0.11 -1.69 -2.80
H 0.67 -1.99 -1.25
H -0.88 -2.76 -1.64
H -2.04 -0.58 -1.53
H 2.15 3.70 -1.08
H 1.99 2.18 -2.01
H 0.57 3.23 -1.77
H -0.60 1.10 1.71
H 2.22 -0.15 1.75
H 1.83 1.54 2.14
H 1.32 0.24 3.22
H -2.16 -0.20 0.71
H -1.37 -2.99 0.70
H -2.74 -2.32 1.27

Product (Å), 17.2 kcal/mol from the start
C -0.05 -1.77 -1.57
C -0.89 -0.65 -0.96
C -0.19 0.64 -1.01
C 0.43 1.67 -1.02
O 1.10 2.79 -1.02
C 1.26 3.35 -2.34
C 0.10 -0.15 2.16
C 1.29 -0.15 3.05
N -0.12 -1.09 1.33
C -1.31 -0.95 0.49
N -2.12 -2.15 0.52
H 0.23 -1.50 -2.59
H 0.86 -1.92 -1.00
H -0.61 -2.70 -1.61
H -1.82 -0.57 -1.51
H 1.84 4.25 -2.22
H 1.78 2.64 -2.98
H 0.28 3.58 -2.76
H -0.59 0.70 2.24
H 1.91 -1.01 2.85
H 1.87 0.76 2.89
H 0.98 -0.15 4.10
H -1.94 -0.12 0.84
H -1.53 -2.96 0.36
H -2.51 -2.27 1.45

Bond lengths, start to saddle to product (Å; atoms in order): C4-C7 1.51, 1.89, 3.68; C2-C10 4.03, 1.75, 1.54